[R]C(C=C)CCC=C: computed barriers against R (gas phase, no zero-point energy; lowest routes found; from a machine-learned potential, ±2 kJ/mol)

R = bromo: C=CCCC(Br)C=C → C[C@H]1CC=CC[C@@H]1Br

barrier, reaction energy (kJ/mol)
R = chloromethyl, 208, -106
R = 2-oxopropyl, 209, -100
R = mercapto, 209, -105
R = hydroxy, 210, -106
R = methyl, 210, -100
R = bromo, 227, -104